Calculated reactions, lowest barriers found (gas phase, no zero-point energy; closed-shell steps only)

reactant: C[SiH2]N1CC1(C)C
product: C=C(C)CN[SiH2]C
barrier: 63.7 ± 0.5 kcal/mol
reaction energy: -9.0 ± 0.5 kcal/mol

reactant: C[SiH2]N1CC1(C)C
product: C/[SiH]=N/CC(C)C
barrier: 64.7 ± 2.1 kcal/mol
reaction energy: 9.4 ± 0.5 kcal/mol

reactant: C[SiH2]N1CC1(C)C
product: C[SiH2][NH+]1[CH-]C1(C)C
barrier: 66.2 ± 0.5 kcal/mol
reaction energy: 51.6 ± 0.5 kcal/mol

reactant: C[SiH2]N1CC1(C)C
product: C/[SiH]=N\C(C)(C)C
barrier: 70.0 ± 2.1 kcal/mol
reaction energy: 5.6 ± 0.5 kcal/mol